Loss of methane, calculated (electronic energies, gas phase; products apart; closed-shell steps only)

(barrier, reaction energy; kJ/mol)
CC(O)(CO)CC#N>>C.N#CCC(=O)CO  374 ± 2  56 ± 2
C[C@@H](N)[C@](C)(O)/C(F)=C/N>>C.CC(O)(C=N)/C(F)=C/N  390 ± 9  73 ± 3
C=C[C@@H](Cl)O[C@H](Cl)OC>>C.C=CC(Cl)OC(=O)Cl  405 ± 3  -54 ± 3
C/C=C(\CC)C(N)COC>>C.C=CC(=C)C(N)COC  343 ± 3  88 ± 3
CC/C=C1/CCC(O)C1>>C.C=CC1=CC(O)CC1  331 ± 9  63 ± 2
CCC(Br)CCC(C)=O>>C.CCC(Br)CC=C=O  384 ± 3  118 ± 3
CCS/C=C(/C)S>>C.CCSC=C=S  430 ± 2  104 ± 2
CC(O)/C(=C/CC=O)CCl>>C.O=CC/C=C(/C=O)CCl  375 ± 3  49 ± 3
CC(=N)C(C)([SiH3])Cl>>C.CC([SiH3])(Cl)C#N  424 ± 2  38 ± 2
CC(C)=C/C(=C/CN)C(C)O>>C.CC(C)=C/C(C=O)=C/CN  365 ± 3  31 ± 3
CN1C(=O)CNCC1(C)N>>C.CN1C(=N)CNCC1=O  365 ± 9  37 ± 3
CC(=O)C1=C(CN)CC1>>C.O=C1NCC2=C1CC2  355 ± 3  25 ± 3